Substituent effects on [R]CC(=O)C(C)=O, calculated (electronic energies, gas phase; closed-shell steps only; lowest routes found; machine-learned potential)

R = methylsulfinyl: CC(=O)C(=O)CS(C)=O → C=C(O)C(=O)CS(C)=O

| R | barrier (kJ/mol) | reaction energy (kJ/mol) |
|---|---|---|
| methylsulfinyl | 184 ± 3 | +20 ± 3 |
| methylsulfonyl | 232 ± 3 | +21 ± 3 |
| aminomethyl | 297 ± 2 | +38 ± 2 |
| amino | 298 ± 2 | +29 ± 2 |
| bromo | 298 ± 2 | +19 ± 2 |
| oxiranyl | 299 ± 2 | +16 ± 2 |
| hydroxy | 299 ± 1 | +17 ± 1 |
| propynyl | 300 ± 2 | +17 ± 2 |
| methoxycarbonyl | 300 ± 2 | +21 ± 2 |
| difluoromethyl | 300 ± 3 | +17 ± 3 |
| dimethylamino | 300 ± 3 | +17 ± 3 |
| carbamoyl | 301 ± 3 | +17 ± 3 |
| 2-furyl | 301 ± 2 | +18 ± 2 |
| cyano | 302 ± 2 | +21 ± 2 |
| trifluoromethoxy | 302 ± 3 | +37 ± 3 |
| 2-hydroxyethyl | 303 ± 2 | +22 ± 2 |
| 4-pyridyl | 303 ± 4 | +22 ± 4 |
| dimethylphosphino | 303 ± 3 | +26 ± 3 |
| carboxymethyl | 304 ± 2 | +18 ± 2 |
| silyl | 304 ± 2 | +19 ± 2 |
| acetyl | 307 ± 2 | +32 ± 2 |
| hydroxymethyl | 308 ± 1 | +16 ± 1 |
| 2-oxopropyl | 308 ± 2 | +22 ± 2 |
| methylthio | 308 ± 2 | +28 ± 2 |
| dihydroxyboryl | 322 ± 3 | +31 ± 3 |